Computed reactions and their energies (gas phase, no zero-point energy; reactants and products apart; machine-learned potential)

Start: C=NC(C)CBr.[PH2]#[N+]/C=C/[S-]
* C[C@@H](CBr)NC[C@H](C=S)N=P, energy change -54 ± 3 kJ/mol
* C/C(CBr)=N/CSC/C=N/P, energy change -84 ± 3 kJ/mol
* C=N[C@@H](C)[C@@H](Br)S/C=C/NP, energy change -78 ± 3 kJ/mol

---

Start: CC1=CCC(=S)O1
* CC(=O)/C=C\C=S, energy change 50 ± 2 kJ/mol
* CC(=O)CC=C=S, energy change 64 ± 2 kJ/mol
* C=C1O[C@@]2(S)C[C@@H]12, energy change 201 ± 2 kJ/mol

---

Start: CCO[C@@H](C(C)=O)[C@H](S)NC
* CCO[C@@H](C(C)=O)[C@H]([S-])[NH2+]C, energy change 65 ± 3 kJ/mol

---

Start: CC[C@@]1(C)CC[C@H](Br)[C@H]1C
* Br.CC[C@@]1(C)CC=C[C@H]1C, energy change 87 ± 3 kJ/mol

---

Start: CC(C)=C(C)N(S)CO
* C/C(C(C)C)=[N+](/[S-])CO, energy change -25 ± 3 kJ/mol
* C/C(=N\S)C(C)C.C=O, energy change 35 ± 3 kJ/mol
* C=C(C)/C(C)=N/CO.S, energy change 13 ± 3 kJ/mol

---

Start: C=C=C(OC#N)C(C)N
* CC(N)C#CCN=C=O, energy change -106 ± 3 kJ/mol
* C=C=C=C(C)N.N=C=O, energy change -48 ± 3 kJ/mol
* C=C(C#N)C(=O)C(C)N, energy change -190 ± 3 kJ/mol
* C=C=C1OC(=N)NC1C, energy change -113 ± 3 kJ/mol
* CC(N)C1=C(N=C=O)C1, energy change -46 ± 3 kJ/mol
* C=CN.CC#COC#N, energy change 153 ± 3 kJ/mol

---

Start: CCSC(N)=O.NN1C=C1Cl
* CCSC(=O)NC1[C-](Cl)[NH+]1N, energy change -66 ± 3 kJ/mol

---

Start: C=CC[CH+][C@@H]1C[C@@H]1C
* C=CC[C@H]1[C@H]([CH2+])[C@@H]1C, energy change 16 ± 1 kJ/mol
* C[C@H]1C[CH+][C@H]2C[C@@H]2C1, energy change -7 ± 1 kJ/mol
* C[CH+]/C=C\[C@H]1C[C@H]1C, energy change -50 ± 1 kJ/mol